Easiest reactions found, calculated (gas phase, no zero-point energy; ±0.6 kcal/mol)

reaction, barrier, reaction energy (kcal/mol)
COC/N=N/OOC#N >> COC/N=[N+](/[O-])N=C=O  8.7  -52.9